Calculated relative energies of isomers, kcal/mol (gas phase, electronic energies; best shapes found; from a machine-learned potential)

| isomer | energy |
|---|---|
| C=NC/C=N\C(N)(CC)SS | 0.0 |
| CCC1(SS)N=CCN(C)N1 | 4.3 ± 0.8 |
| CC/C(=N/N(C)CC=N)SS | 13.0 ± 0.8 |

---

| isomer | energy |
|---|---|
| CC(C=O)C[O-] | 0.0 |
| COC/C=C\[O-] | 1.2 ± 0.2 |
| C=CC([O-])CO | 3.7 ± 0.2 |
| C=CC([O-])OC | 11.4 ± 0.2 |
| CO/C=C\C[O-] | 29.6 ± 0.2 |
| CO[CH-]/C=C\O | 42.2 ± 0.2 |
| COC/C=[C-]\O | 42.4 ± 0.2 |

---

| isomer | energy |
|---|---|
| CSC(=S)/C(C)=C/C(C)=O | 0.0 |
| CSC1=C(C)[C@H]2C[C@@]2(O)S1 | 13.0 ± 0.7 |
| CSC(=S)C(C)=C=C(C)O | 21.6 ± 0.7 |
| [CH2-][S+]1S/C1=C(C)/C=C(/C)O | 43.6 ± 0.7 |

---

| isomer | energy |
|---|---|
| C/C=C/C(=O)C(=O)C(O)CF | 0.0 |
| C/C=C/[C@]1(O)O[C@H](CF)C1=O | 17.1 ± 0.8 |
| CC=C=C(O)C(=O)C(O)CF | 18.8 ± 0.8 |